Calculated reactions, lowest barriers found (electronic energies, gas phase; products apart; closed-shell steps only; from a machine-learned potential)

reaction, reaction energy, barrier (kJ/mol)
CCCC(C)P(C)C=O>>C/P=C\O.C=CCCC  134 ± 3  230 ± 3
CCCC(C)P(C)C=O>>C=O.C=PC(C)CCC  142 ± 3  321 ± 3
CCCC(C)P(C)C=O>>C.CCCC(C)P=C=O  39 ± 3  329 ± 9